Calculated reactions (gas phase, electronic energies; products apart; machine-learned potential)

CN(C)[C@@H]1[C@@H:1]([CH2:3]C(=O)O)[O:2]1 → CN(C)C(/[CH:1]=[CH:3]/C(=O)O)[OH:2] (rearrangement): broken C1-O2, C3-H4; formed O2-H4; Ea = 54.6 ± 0.7 kcal/mol   reaction energy -11.5 ± 0.7 kcal/mol

CN(C)[C@@H:2]1[C@@H]([CH2:3][C:4](=O)O)[O:1]1 → CN(C)[C@H:2]1[C@H]([O:1][C:4](=O)O)[CH2:3]1 (rearrangement): broken O1-C2, C3-C4; formed O1-C4, C2-C3; Ea = 56.7 ± 0.7 kcal/mol   reaction energy -2.6 ± 0.7 kcal/mol

CN(C)[C@@H]1[C@@H:1]([CH2:3]C(=O)O)[O:2]1 → CN(C)C(/[CH:1]=[CH:3]\C(=O)O)[OH:2] (rearrangement): broken C1-O2, C3-H4; formed O2-H4; Ea = 57.4 ± 0.7 kcal/mol   reaction energy -11.3 ± 0.7 kcal/mol

CN(C)[C@@H:3]1[C@@H:1](CC(=O)O)[O:2]1 → CN(C)/[CH:3]=[C:1](/CC(=O)O)[OH:2] (rearrangement): broken C1-H4, O2-C3; formed O2-H4; Ea = 67.7 ± 0.7 kcal/mol   reaction energy -13.3 ± 0.7 kcal/mol

CN(C)[C@@H:3]1[C@@H:1](CC(=O)O)[O:2]1 → CN(C)[C:3]([CH2:1]CC(=O)O)=[O:2] (rearrangement): broken C1-O2, C3-H4; formed C1-H4; Ea = 68.9 ± 2.1 kcal/mol   reaction energy -41.1 ± 0.7 kcal/mol

CN(C)[C@H]1O[C@@H]1[CH2:1]C(O)=[O:2] → CN(C)[C@H]1O[C@@H]1[CH:1]=C(O)[OH:2] ([1,3] hydrogen shift): broken C1-H3; formed O2-H3; Ea = 72.7 ± 0.7 kcal/mol   reaction energy 20.0 ± 0.7 kcal/mol

C[Si](C)(C)[C@@H:1]1[O:2][C@H:3]1[CH2:4]C(O)=[O:5] → C[Si](C)(C)[CH:1]([CH:3]=[O:2])[O:5]C(O)=[CH2:4] (rearrangement): broken C1-O2, C3-C4; formed C1-O5; Ea = 49.7 ± 0.8 kcal/mol   reaction energy 12.9 ± 0.8 kcal/mol

C[Si](C)(C)[C@@H]1[O:1][C@H:2]1[CH2:3]C(=O)O → C[Si](C)(C)C([OH:1])/[CH:2]=[CH:3]/C(=O)O (rearrangement): broken O1-C2, C3-H4; formed O1-H4; Ea = 55.2 ± 0.8 kcal/mol   reaction energy -10.4 ± 0.8 kcal/mol

C[Si](C)(C)[C@@H]1O[C@H]1[CH2:1]C(O)=[O:2] → C[Si](C)(C)[C@@H]1O[C@H]1[CH:1]=C(O)[OH:2] ([1,3] hydrogen shift): broken C1-H3; formed O2-H3; Ea = 75.0 ± 0.8 kcal/mol   reaction energy 19.5 ± 0.8 kcal/mol

C[Si](C)(C)[C@@H]1O[C@H]1[CH2:1][C:2](=O)[OH:3] → C[Si](C)(C)[C@@H]1O[C@H]1[CH3:1].O=[C:2]=[O:3] (loss of carbon dioxide): broken C1-C2, O3-H4; formed C1-H4; Ea = 78.7 ± 0.8 kcal/mol   reaction energy -5.5 ± 0.8 kcal/mol